Computed reactions, easiest found (electronic energies, gas phase; products apart; closed-shell steps only; ±2 kJ/mol)

{
 "reactant": "C=C(O)C(C)CCl",
 "reactions_kj_mol": [
  {
   "product": "CC(=O)C(C)CCl",
   "barrier": 242,
   "reaction_energy": -47,
   "type": "[1,3] hydrogen shift"
  },
  {
   "product": "C=C(C)C(=C)O.Cl",
   "barrier": 263,
   "reaction_energy": 63,
   "type": "loss of hydrogen chloride"
  },
  {
   "product": "C=C(O)CC(C)Cl",
   "barrier": 306,
   "reaction_energy": -5
  },
  {
   "product": "C[C@@H]1C[C@]1(O)CCl",
   "barrier": 316,
   "reaction_energy": 41
  },
  {
   "product": "C=C=C(C)CCl.O",
   "barrier": 353,
   "reaction_energy": 119,
   "type": "loss of water"
  },
  {
   "product": "C=C=O.CCCCl",
   "barrier": 381,
   "reaction_energy": 71,
   "type": "loss of ketene"
  }
 ]
}